Lowest calculated barriers found (gas phase, electronic energies; reactants and products apart)

CC(C)=C(C)NCO

| product | barrier (kcal/mol) | reaction energy (kcal/mol) |
|---|---|---|
| C=O.CC(=N)C(C)C | 34 ± 1 | 13 ± 1 |
| C=O.CC(C)=C(C)N | 44 ± 1 | 17 ± 1 |
| C=NC(C)=C(C)C.O | 61 ± 1 | 11 ± 1 |

C/N=C(/C)C(=O)F

| product | barrier (kcal/mol) | reaction energy (kcal/mol) |
|---|---|---|
| C=N/C(C)=C(\O)F | 46 ± 1 | 14 ± 1 |
| C/N=C(/C)F.[C-]#[O+] | 57 ± 1 | 6 ± 1 |
| C=N[C@@]1(C)O[C@@H]1F | 58 ± 1 | 28 ± 1 |
| C=C(NC)C(=O)F | 65 ± 1 | -3 ± 1 |
| C=NC(C)=C=O.F | 67 ± 1 | 33 ± 1 |
| C=N/C(C)=C(/O)F | 76 ± 2 | 23 ± 1 |

CC(=O)/C(O)=N/C(C)O

| product | barrier (kcal/mol) | reaction energy (kcal/mol) |
|---|---|---|
| C/C=N/C(=O)C(C)=O.O | 21 ± 1 | 8 ± 1 |
| CC(=O)C(=N)O.CC=O | 48 ± 1 | 7 ± 1 |
| C.CC(=O)C(=O)/N=C/O | 54 ± 1 | 5 ± 1 |
| C.CC(=O)C(=O)/N=C\O | 63 ± 1 | 4 ± 1 |
| C=C(O)/C(O)=N/C(C)O | 70 ± 1 | 1 ± 1 |

C=C(O)/C=C/C.C[C@@H]1C[Si@@H]1N

| product | barrier (kcal/mol) | reaction energy (kcal/mol) |
|---|---|---|
| C/C=C/[C@@](C)(O)N[Si@H]1C[C@H]1C | 52 ± 1 | -16 ± 1 |

CC1(O)CN=CO1

| product | barrier (kcal/mol) | reaction energy (kcal/mol) |
|---|---|---|
| CC(=O)CNC=O | 36 ± 1 | -9 ± 1 |
| CC(=O)C/N=C\O | 47 ± 1 | 5 ± 1 |
| Cc1cnco1.O | 66 ± 1 | 5 ± 1 |
| C=C1CN=CO1.O | 72 ± 1 | 21 ± 1 |
| C/N=C\OC(C)=O | 86 ± 1 | 2 ± 1 |
| C.O=C1CN=CO1 | 87 ± 1 | 4 ± 1 |

CNC1=C(F)CCCO1

| product | barrier (kcal/mol) | reaction energy (kcal/mol) |
|---|---|---|
| C=C.C=C(F)C(=O)NC | 44 ± 1 | 9 ± 1 |
| C[N-]C1=C(F)CCC[OH+]1 | 67 ± 1 | 65 ± 1 |
| C=COC(NC)C(=C)F | 89 ± 1 | 21 ± 1 |

CCO[C@@](O)(S)O[C@@H](Br)NC

| product | barrier (kcal/mol) | reaction energy (kcal/mol) |
|---|---|---|
| CCOC(=O)OC(Br)NC.S | 31 ± 1 | -11 ± 1 |
| CCO.CNC(Br)OC(O)=S | 44 ± 1 | 8 ± 1 |
| CCOC(=S)OC(Br)NC.O | 48 ± 1 | 4 ± 1 |
| C/N=C\Br.CCOC(O)(O)S | 65 ± 1 | 12 ± 1 |
| CCS.CNC(Br)OC(=O)O | 67 ± 1 | -15 ± 1 |

CC1=C2ON[C@@H]1O[C@@H]2C

| product | barrier (kcal/mol) | reaction energy (kcal/mol) |
|---|---|---|
| C[C@H]1O[C@H]2N[C@@]2(C)C1=O | 6 ± 2 | -102 ± 1 |
| CC(=C=O)C(C)OC=N | 7 ± 1 | -104 ± 1 |